Ring closure (ring of 6), calculated (gas phase, no zero-point energy; closed-shell steps only; machine-learned potential)

(barrier; kcal/mol)
O=C=C=C=C1CCCC1=O → O=c1c#cc2c(o1)CCC2: 22.5 ± 0.4
O=C(O)/C=C\c1ccc(C(F)(F)F)cc1 → OC1=CC=C2C=CC(C(F)(F)F)=CC2O1: 40.1 ± 1.1
CC#C/C=C/c1ccncc1 → CC1=C=CC=C2C=CN=CC12: 81.2 ± 2.2
C=C=C=C(C)N=C(C)C → CC1=NC(C)(C)CC#C1: 33.9 ± 0.6
C=C/C(=C\C=O)OCC → CCOC1=CCOC=C1: 22.4 ± 0.4
CC#C/C=C/c1ccco1 → CC1=C=CC=C2OC=CC12: 75.1 ± 2.1